Computed barriers and reaction energies (gas phase, electronic energies; relative to separate molecules; ±0.6 kcal/mol)

[CH:3]#[N:4].[SiH3][c:1]1cc[cH:2][nH]1 → [SiH3][C@@:1]12C=C[C@@H:2](N1)[CH:3]=[N:4]2 ([4+2] cycloaddition): formed C1–N4, C2–C3; energy change 27.8 kcal/mol; activation energy 37.3 kcal/mol

[CH:3]#[N:4].[SiH3][c:1]1cc[cH:2][nH]1 → [SiH3][C@@:1]12C=C[C@@H:2](N1)[N:4]=[CH:3]2 ([4+2] cycloaddition): formed C1–C3, C2–N4; energy change 26.9 kcal/mol; activation energy 39.4 kcal/mol

[CH:3]#[N:4].[SiH3]c1c[cH:1]c[nH:2]1 → [SiH3]C1=C[CH:1]([CH:3]=[NH:4])C=[N:2]1 (addition): broken N2–H5; formed C1–C3, H5–N4; energy change 11.8 kcal/mol; activation energy 50.1 kcal/mol

[CH:3]#[N:4].[SiH3]c1[cH:1]cc[nH:2]1 → [SiH3]C1=[N:2]C=C[CH:1]1[CH:3]=[NH:4] (addition): broken N2–H5; formed C1–C3, H5–N4; energy change 11.5 kcal/mol; activation energy 50.6 kcal/mol

[CH:3]#[N:4].c1c[cH:1]c([SiH3:2])[nH]1 → C1=C[CH:1]([CH:3]=[NH:4])C(=[SiH2:2])N1 (addition): broken Si2–H5; formed C1–C3, H5–N4; energy change 33.9 kcal/mol; activation energy 52.7 kcal/mol

[CH:2]#[N:3].[SiH3]c1ccc[nH:1]1 → [SiH3]c1ccc[n:1]1[CH:2]=[NH:3] (addition): broken N1–H4; formed N1–C2, H4–N3; energy change -9.9 kcal/mol; activation energy 68.0 kcal/mol